Easiest reactions found, calculated (electronic energies, gas phase; relative to separate molecules; products apart, ions in contact; closed-shell steps only; from a machine-learned potential)

Start: CN(C)/C=N/N.NOC1=CCS1

| product | barrier (kcal/mol) | reaction energy (kcal/mol) |
|---|---|---|
| CN(C)CN(N)C1(ON)C=CS1 | 49.1 ± 0.8 | -5.2 ± 0.8 |
| CN(/C=N/N)CC1(ON)CCS1 | 73.6 ± 2.2 | -29.5 ± 0.8 |

---

Start: C=C(Cl)CNO.N/C=C1\OC1=O

| product | barrier (kcal/mol) | reaction energy (kcal/mol) |
|---|---|---|
| C[C@](Cl)(CNO)[C@]1(C=N)OC1=O | 36.6 ± 0.9 | -37.2 ± 0.8 |

---

Start: CO[O+](C)C(C)(C)C

| product | barrier (kcal/mol) | reaction energy (kcal/mol) |
|---|---|---|
| CO[O+](C)CC(C)C | 30.6 ± 0.3 | 9.8 ± 0.3 |
| C.C=C(C)C.C=[O+]O | 89.6 ± 0.3 | 35.4 ± 0.3 |

---

Start: CN1[C@H]2C[C@@H]1N(CCl)O2

| product | barrier (kcal/mol) | reaction energy (kcal/mol) |
|---|---|---|
| C/N=C/C/C=[N+](\[O-])CCl | 27.1 ± 0.6 | -12.2 ± 0.6 |
| CN1[C@H](O)C[C@@H]1/N=C\Cl | 46.5 ± 2.1 | -46.8 ± 0.6 |
| CN1[C@H](O)C[C@@H]1/N=C/Cl | 54.0 ± 0.6 | -43.9 ± 0.7 |
| CN1[C]CC1ONCCl | 60.4 ± 0.6 | 31.6 ± 0.6 |

---

Start: C=C1NC2CN12

| product | barrier (kcal/mol) | reaction energy (kcal/mol) |
|---|---|---|
| C=C1[N-]CC=[NH+]1 | 14.8 ± 0.4 | -5.8 ± 0.4 |
| C1=NC1.C=C=N | 61.5 ± 0.4 | 22.8 ± 0.4 |

---

Start: CC/C(SN(C)C)=C(/C)OO

| product | barrier (kcal/mol) | reaction energy (kcal/mol) |
|---|---|---|
| C=NC.CCC(=S)C(C)OO | 42.5 ± 0.8 | 7.3 ± 0.8 |
| C=C=C(CC)SN(C)C.OO | 75.8 ± 0.8 | 33.5 ± 0.8 |

---

Start: C=CC(O)(CS)B(C)O

| product | barrier (kcal/mol) | reaction energy (kcal/mol) |
|---|---|---|
| C/C=C(/CS)OB(C)O | 59.0 ± 0.7 | -31.3 ± 0.6 |
| CB(O)C1(O)CCSC1 | 69.8 ± 0.6 | -18.1 ± 0.7 |
| C=C/C(C=[SH+])=[B-](/C)O.O | 72.3 ± 0.6 | 10.2 ± 0.6 |
| OB1CCCC1(O)CS | 82.0 ± 2.1 | -7.3 ± 0.6 |
| C=CC(=O)B(C)O.CS | 92.6 ± 0.6 | 16.7 ± 0.6 |

---

Start: CP(N)[C@]1(F)[C@@H](Br)[C@@H]2C[C@@H]21

| product | barrier (kcal/mol) | reaction energy (kcal/mol) |
|---|---|---|
| C=C1C[C@H](Br)[C@@]1(F)P(C)N | 63.3 ± 0.7 | -9.6 ± 0.7 |